Loss of acetaldehyde: 5 computed examples (gas phase, no zero-point energy; products apart; closed-shell steps only; ±2 kJ/mol)

(reaction energy; kJ/mol)
C/C(N)=C(\C)NCC=O | CC(=N)C(C)=N.CC=O | 22
C[C@H](O)[C@@]1(F)CO1 | CC=O.FC1CO1 | 84
C[C@H]1OC[C@H](N)[C@H](C)S1 | CC=O.C[C@@H]1S[C@@H]1CN | 93
CC[C@H](C)S[C@@H](C)O | CC=O.CCC(C)S | 58
CC(=O)O/C=C\CCl | CC=O.O=C/C=C\Cl | 126